Calculated start, saddle point and product (gas phase, electronic energies; machine-learned potential, ±0.02 eV)

C=N[C@@H]1CCOC[C@@H]1C → C=CCOCC/C=N/C

Reactant (Å):
C -0.31 1.94 1.83
N -0.17 1.38 0.71
C 0.45 0.06 0.69
C 1.75 0.15 -0.11
C 1.46 0.37 -1.58
O 0.64 -0.67 -2.10
C -0.62 -0.68 -1.45
C -0.49 -0.96 0.04
C -1.85 -1.00 0.70
H 0.01 1.48 2.77
H -0.76 2.93 1.88
H 0.67 -0.26 1.72
H 2.38 0.95 0.28
H 2.29 -0.79 0.01
H 0.98 1.34 -1.73
H 2.38 0.35 -2.16
H -1.13 0.28 -1.61
H -1.20 -1.47 -1.93
H -0.00 -1.93 0.15
H -1.76 -1.19 1.77
H -2.47 -1.78 0.27
H -2.37 -0.05 0.58

Transition state (Å), 2.42 eV above it:
C -0.95 1.49 1.64
N 0.03 1.43 0.69
C 0.76 0.33 0.77
C 1.93 0.17 -0.17
C 1.52 0.30 -1.63
O 0.70 -0.78 -2.03
C -0.57 -0.77 -1.42
C -0.55 -1.05 0.06
C -1.75 -0.90 0.77
H -0.69 1.18 2.66
H -1.59 2.37 1.60
H 0.87 -0.16 1.74
H 2.67 0.94 0.06
H 2.40 -0.80 -0.02
H 0.99 1.24 -1.79
H 2.39 0.26 -2.28
H -1.06 0.20 -1.59
H -1.15 -1.54 -1.93
H 0.12 -1.85 0.37
H -1.90 -1.46 1.68
H -2.65 -0.64 0.23
H -1.63 0.47 1.32

Product (Å), at 1.05 eV:
C -1.21 2.07 1.48
N -0.28 1.57 0.48
C 0.69 0.88 0.89
C 1.75 0.32 -0.01
C 1.42 0.30 -1.50
O 0.83 -0.90 -1.95
C -0.50 -1.13 -1.49
C -0.54 -1.99 -0.27
C -1.30 -1.75 0.79
H -0.94 1.77 2.50
H -1.24 3.16 1.42
H 0.82 0.67 1.96
H 2.65 0.93 0.14
H 2.01 -0.69 0.31
H 0.78 1.15 -1.75
H 2.34 0.38 -2.08
H -1.02 -0.18 -1.32
H -1.00 -1.66 -2.31
H 0.09 -2.87 -0.29
H -1.33 -2.43 1.64
H -1.93 -0.87 0.84
H -2.21 1.71 1.25

Bond lengths, start to saddle to product (Å; atoms in order): C3–C8 1.53, 2.03, 3.33; C9–H22 1.09, 1.48, 3.60; C1–H22 3.13, 1.27, 1.09


C[C@@H]1C[C@@]2(Br)C[C@@H]12 → C=C(Br)C/C=C/C

Reactant (Å):
C 0.42 -1.60 -1.18
C 0.51 -0.18 -0.66
C 0.88 -0.11 0.86
C -0.48 0.52 1.12
Br -1.53 0.15 2.66
C -0.65 1.78 0.34
C -0.85 0.45 -0.35
H 0.02 -1.62 -2.20
H 1.40 -2.08 -1.18
H -0.25 -2.19 -0.55
H 1.14 0.43 -1.31
H 1.74 0.50 1.14
H 0.97 -1.10 1.28
H -1.55 2.33 0.54
H 0.22 2.38 0.10
H -1.79 0.18 -0.80

Transition state (Å), 2.20 eV above it:
C 0.77 -1.31 -1.54
C 0.46 -0.06 -0.76
C 0.49 -0.44 1.13
C -0.36 0.65 1.47
Br -0.52 1.21 3.26
C -0.96 1.49 0.38
C -0.86 0.44 -0.67
H 0.84 -1.09 -2.61
H 1.71 -1.74 -1.23
H -0.02 -2.05 -1.40
H 1.24 0.70 -0.79
H 1.36 -0.56 1.79
H 0.09 -1.41 0.87
H -1.98 1.81 0.61
H -0.36 2.39 0.19
H -1.70 -0.21 -0.87

Product (Å), at -0.50 eV:
C 0.42 -0.80 -2.56
C 0.35 0.17 -1.43
C 0.35 -0.74 2.27
C -0.17 0.46 2.05
Br -0.47 1.64 3.51
C -0.57 1.05 0.73
C -0.50 0.07 -0.40
H 0.23 -0.30 -3.51
H 1.41 -1.25 -2.63
H -0.31 -1.60 -2.44
H 1.04 1.01 -1.45
H 0.61 -1.07 3.27
H 0.54 -1.40 1.44
H -1.59 1.44 0.82
H 0.07 1.91 0.52
H -1.19 -0.77 -0.37

Bond lengths, start to saddle to product (Å; atoms in order): C2–C3 1.56, 1.93, 3.81; C4–C7 1.52, 2.21, 2.51


C[C@@H]1CN(S)[C@@H]1C → C/C=N\S.C=CC (retro-[2+2] cycloaddition)

Reactant (Å):
C -0.25 1.61 -1.00
C 0.70 0.46 -0.75
C 0.22 -0.88 -1.35
N -0.35 -1.21 -0.03
S -0.33 -2.83 0.50
C 0.56 -0.24 0.63
C -0.03 0.48 1.82
H -0.20 1.92 -2.04
H -0.00 2.47 -0.38
H -1.28 1.32 -0.78
H 1.72 0.73 -1.00
H -0.52 -0.84 -2.15
H 1.04 -1.53 -1.64
H -1.63 -2.95 0.79
H 1.51 -0.71 0.90
H 0.67 1.23 2.19
H -0.22 -0.24 2.62
H -0.97 0.96 1.56

Transition state (Å), 2.29 eV above it:
C -0.93 1.13 -0.76
C 0.46 0.51 -0.82
C 0.83 -0.03 -2.09
N -0.53 -1.54 0.37
S -1.68 -1.31 1.53
C 0.58 -0.70 0.43
C 0.87 0.04 1.73
H -0.96 2.02 -1.39
H -1.20 1.42 0.25
H -1.68 0.42 -1.12
H 1.22 1.19 -0.44
H 0.08 -0.41 -2.77
H 1.86 -0.24 -2.32
H -2.58 -2.14 0.98
H 1.46 -1.25 0.10
H 1.82 0.57 1.67
H 0.93 -0.67 2.56
H 0.09 0.76 1.97

Product (Å), at 0.38 eV:
C -0.89 1.33 -1.00
C 0.57 1.43 -1.31
C 1.26 0.51 -1.97
N -0.90 -1.83 0.60
S -1.98 -1.25 1.78
C 0.32 -1.48 0.73
C 0.89 -0.61 1.81
H -1.44 2.16 -1.46
H -1.07 1.39 0.07
H -1.31 0.40 -1.36
H 1.08 2.33 -0.97
H 0.79 -0.40 -2.33
H 2.32 0.64 -2.18
H -3.05 -1.82 1.22
H 0.99 -1.87 -0.03
H 1.92 -0.35 1.60
H 0.83 -1.12 2.77
H 0.30 0.31 1.89

Bond lengths, start to saddle to product (Å; atoms in order): C2–C6 1.55, 1.74, 3.57; C3–N4 1.48, 3.19, 4.10